Computed barriers and reaction energies (electronic energies, gas phase; reactants and products apart; machine-learned potential)

F[C:4](F)([O:3][CH2:1][OH:2])[F:5]>>F[C:4](F)=[O:3].[CH2:1]=[O:2].[FH:5]
broken C1–O3, O2–H6, C4–F5; formed F5–H6
barrier 38.3 ± 0.5 kcal/mol, energy change 23.8 ± 0.5 kcal/mol

FC(F)(F)[O:3][CH2:1][OH:2]>>FC(F)(F)[OH:3].[CH2:1]=[O:2]
broken C1–O3, O2–H4; formed O3–H4
barrier 49.2 ± 0.5 kcal/mol, energy change 14.3 ± 0.5 kcal/mol

FC(F)(F)O[CH2:1][OH:2]>>FC(F)(F)O[CH:1]=[O:2].[H:3][H:4]
broken C1–H3, O2–H4; formed H3–H4
barrier 93.4 ± 0.5 kcal/mol, energy change 19.1 ± 0.5 kcal/mol

* * *

OC[c:1]1ccc(C(F)(F)F)c[cH:2]1.[O+](=[O:3])[O-:4]>>OC[C@@:1]12C=CC(C(F)(F)F)=C[C@@H:2]1[O:3]O[O:4]2
formed C1–O4, C2–O3
barrier 13.4 ± 1.1 kcal/mol, energy change -26.0 ± 1.1 kcal/mol

OCc1ccc(C(F)(F)F)c[cH:1]1.[O+](=[O:2])[O-:3]>>OCc1ccc(C(F)(F)F)c[c:1]1[O:2]O[OH:3]
broken C1–H4; formed C1–O2, H4–O3
barrier 34.2 ± 2.3 kcal/mol, energy change -44.7 ± 1.1 kcal/mol

OCc1ccc(C(F)(F)F)[cH:1]c1.[O+](=[O:2])[O-:3]>>OCc1ccc(C(F)(F)F)[c:1]([O:2]O[OH:3])c1
broken C1–H4; formed C1–O2, H4–O3
barrier 35.7 ± 2.3 kcal/mol, energy change -42.5 ± 1.1 kcal/mol

* * *

[O+]#[C:3][C@@:2]1([C@@:4]2(F)C(=[O:6])[CH2:5]2)C[BH2-:1]1>>O=[C:3]1[C:2](C[BH2:1])=[C:4](F)C(=[CH2:5])[O:6]1
broken B1–C2, C4–C5; formed C3–O6
barrier 14.6 ± 0.7 kcal/mol, energy change -53.3 ± 0.7 kcal/mol

* * *

C[BH2:3].OC[C:1]#[N:2]>>C[BH:3]/[N:2]=[CH:1]/CO
broken B3–H4; formed C1–H4, N2–B3
barrier 4.3 ± 0.4 kcal/mol, energy change -42.5 ± 0.4 kcal/mol

OC[C:1]#[N:2].[CH3:3][BH2:4]>>OC[C:1](=[N:2][BH2:4])[CH3:3]
broken C3–B4; formed C1–C3, N2–B4
barrier 19.9 ± 0.4 kcal/mol, energy change -38.3 ± 0.4 kcal/mol

N#C[CH2:1]O.[CH3:2][BH2:3]>>N#C[CH:1](O)[BH2:3].[CH4:2]
broken C1–H4, C2–B3; formed C1–B3, H4–C2
barrier 31.7 ± 0.4 kcal/mol, energy change -0.2 ± 0.4 kcal/mol

* * *

OCc1ccc[cH:1][cH:2]1.[ClH:3]>>OCC1=CC=C[CH2:1][CH:2]1[Cl:3]
broken Cl3–H4; formed C1–H4, C2–Cl3
barrier 43.5 ± 0.7 kcal/mol, energy change 13.4 ± 0.6 kcal/mol

OC[c:1]1cc[cH:2]cc1.[ClH:3]>>OC[C:1]1([Cl:3])C=C[CH2:2]C=C1
broken Cl3–H4; formed C1–Cl3, C2–H4
barrier 45.1 ± 0.7 kcal/mol, energy change 13.3 ± 0.7 kcal/mol

OC[c:1]1cccc[cH:2]1.[ClH:3]>>OC[C@H:1]1C=CC=C[C@@H:2]1[Cl:3]
broken Cl3–H4; formed C1–H4, C2–Cl3
barrier 47.1 ± 0.7 kcal/mol, energy change 16.0 ± 0.7 kcal/mol

OCc1ccc[cH:1][cH:2]1.[ClH:3]>>OCC1=CC=C[CH:1]([Cl:3])[CH2:2]1
broken Cl3–H4; formed C1–Cl3, C2–H4
barrier 49.4 ± 0.7 kcal/mol, energy change 13.2 ± 0.6 kcal/mol

OCc1cc[cH:2][cH:1]c1.[ClH:3]>>OCC1=C[CH2:1][CH:2]([Cl:3])C=C1
broken Cl3–H4; formed C1–H4, C2–Cl3
barrier 49.5 ± 0.7 kcal/mol, energy change 14.3 ± 0.6 kcal/mol

* * *

N=[N+]=[N-:4].OC[CH:1]1[CH2:2][O:3]1>>N=N[N:4]=[CH2:2].OC[CH:1]=[O:3]
broken C1–C2, C2–O3; formed C2–N4
barrier 51.9 ± 0.6 kcal/mol, energy change -1.0 ± 0.6 kcal/mol

N=[N+]=[N-:4].OC[CH:1]1[CH2:2][O:3]1>>N=N/[N:4]=[CH:1]\CO.[CH2:2]=[O:3]
broken C1–C2, C1–O3; formed C1–N4
barrier 52.3 ± 0.6 kcal/mol, energy change 5.5 ± 0.6 kcal/mol

N=[N+]=[N-:3].OC[CH:1]1O[CH2:2]1>>N=N[N:3]1[CH:1](CO)O[CH2:2]1
broken C1–C2; formed C1–N3, C2–N3
barrier 56.5 ± 0.6 kcal/mol, energy change -6.2 ± 0.6 kcal/mol

OC[CH:1]1O[CH2:2]1.[N+](=[NH:3])=[N-:4]>>OC[CH:1](O[CH3:2])[N:4]=[N+]=[N-:3]
broken C1–C2, N3–H5; formed C1–N4, C2–H5
barrier 64.2 ± 0.6 kcal/mol, energy change -23.4 ± 0.6 kcal/mol

OC[CH:1]1O[CH2:2]1.[N-]=[N+]=[NH:3]>>[N-]=[N+]=[N:3][CH2:2]O[CH2:1]CO
broken C1–C2, N3–H4; formed C1–H4, C2–N3
barrier 72.9 ± 0.6 kcal/mol, energy change -23.1 ± 0.6 kcal/mol